Calculated relative energies of isomers, kJ/mol (gas phase, electronic energies; best shapes found; ±3 kJ/mol)

isomer,energy
OBOPc1c[nH]cc1CBr,0
OB1OP[C@@H]2C=NC[C@@]12CBr,66
BrC[C@@H]1CN=C[C@@]12OBOP2,72
OBOPC1=C(CBr)CN=C1,73
OBOPC1=CN=CC1CBr,86
OB1OPC2=CN1CC2CBr,146